Calculated reaction path (electronic energies, gas phase; from a machine-learned potential, ±0.02 eV)

CC(=O)C1=CCN1C → C=C/C(=N/C)C(C)=O (ring opening)

17
reactant, positions in Å
C -0.41 2.23 -1.44
C 0.52 1.28 -0.73
O 1.73 1.31 -0.87
C -0.10 0.28 0.16
C -1.36 -0.06 0.50
C -0.80 -1.16 1.37
N 0.56 -0.65 1.00
C 1.50 -1.59 0.41
H 0.15 2.82 -2.15
H -1.20 1.68 -1.94
H -0.88 2.88 -0.70
H -2.34 0.36 0.35
H -1.00 -1.10 2.44
H -0.97 -2.17 1.00
H 1.81 -2.30 1.18
H 2.36 -1.05 0.05
H 1.05 -2.15 -0.42

17
transition state, 1.31 eV above the reactant
C -0.55 1.95 -1.55
C 0.43 0.97 -0.95
O 1.54 0.81 -1.41
C -0.06 0.21 0.23
C -1.36 0.05 0.68
C -1.22 -1.14 1.44
N 0.70 -0.54 1.07
C 1.85 -1.28 0.54
H -0.03 2.57 -2.28
H -1.35 1.40 -2.05
H -1.01 2.57 -0.78
H -2.19 0.72 0.66
H -1.73 -1.30 2.38
H -0.88 -2.04 0.95
H 2.14 -2.01 1.29
H 2.67 -0.57 0.41
H 1.66 -1.76 -0.41

17
product, -0.41 eV relative to the reactant
C -0.68 1.75 -1.40
C 0.39 0.80 -0.93
O 1.46 0.75 -1.50
C 0.09 -0.10 0.26
C -1.28 -0.06 0.81
C -1.80 -1.07 1.52
N 0.93 -0.90 0.80
C 2.30 -1.05 0.33
H -0.31 2.29 -2.26
H -1.59 1.21 -1.66
H -0.94 2.46 -0.61
H -1.88 0.81 0.63
H -2.80 -1.01 1.92
H -1.22 -1.97 1.70
H 2.80 -1.74 1.00
H 2.83 -0.11 0.30
H 2.32 -1.46 -0.69

Changing bonds at start, saddle and product (Å; atoms numbered as listed): C6-N7 1.50, 2.05, 2.83


C=C(CSC)PN → C=C(C)PN.C=S

17
reactant, positions in Å
C 0.29 -1.52 -1.05
C 0.40 -0.53 -0.16
C -0.56 -0.39 0.98
S -1.54 1.13 0.92
C -2.35 0.89 -0.67
P 1.62 0.82 -0.38
N 2.35 0.83 1.15
H 0.99 -1.64 -1.86
H -0.51 -2.24 -0.98
H -1.22 -1.26 1.02
H -0.02 -0.32 1.92
H -3.04 1.73 -0.80
H -1.63 0.89 -1.48
H -2.92 -0.04 -0.68
H 2.51 0.03 -1.15
H 2.74 1.71 1.43
H 2.93 0.05 1.44

17
transition state, 1.82 eV above the reactant
C -0.26 -0.95 -1.26
C 0.41 -0.51 -0.08
C -0.27 -0.65 1.12
S -1.74 0.95 0.90
C -2.33 0.72 -0.65
P 1.68 0.78 -0.31
N 2.32 0.92 1.26
H 0.23 -0.82 -2.21
H -0.79 -1.90 -1.18
H -0.94 -1.49 1.24
H 0.19 -0.29 2.03
H -2.21 1.52 -1.36
H -1.24 -0.16 -1.24
H -3.18 0.06 -0.80
H 2.61 -0.08 -0.94
H 2.65 1.83 1.49
H 2.90 0.19 1.63

17
product, 0.99 eV relative to the reactant
C -0.40 -1.47 -1.09
C 0.30 -0.78 0.05
C 0.17 -1.17 1.32
S -2.40 1.31 1.03
C -2.35 1.82 -0.50
P 1.21 0.72 -0.42
N 2.20 0.98 0.92
H 0.32 -1.82 -1.83
H -0.98 -2.31 -0.73
H -0.44 -2.03 1.57
H 0.65 -0.64 2.13
H -1.57 2.48 -0.85
H -1.07 -0.78 -1.60
H -3.08 1.49 -1.23
H 2.05 0.06 -1.34
H 2.50 1.93 1.06
H 2.93 0.32 1.14

Bond lengths, start to saddle to product (Å; atoms in order): C3-S4 1.81, 2.19, 3.59; C5-H13 1.09, 1.51, 3.09; C1-H13 3.11, 1.26, 1.09


CO[C@H]1[C@H](O)CP1CN → C=N.CO[C@@H]1PC[C@H]1O

21
reactant, positions in Å
C -2.50 1.32 0.09
O -1.69 0.19 0.31
C -0.74 0.00 -0.70
C 0.47 0.95 -0.75
O 0.43 2.03 -1.67
C 1.49 -0.11 -1.16
P 0.39 -1.49 -0.53
C 0.75 -1.38 1.28
N 1.93 -2.22 1.54
H -1.93 2.25 0.17
H -3.28 1.32 0.85
H -2.96 1.28 -0.91
H -1.21 -0.02 -1.69
H 0.68 1.32 0.26
H -0.09 2.74 -1.29
H 1.58 -0.16 -2.24
H 2.49 -0.04 -0.72
H 0.98 -0.37 1.59
H -0.15 -1.69 1.81
H 1.73 -3.19 1.30
H 2.17 -2.21 2.52

21
transition state, 2.75 eV above the reactant
C -2.70 1.35 -0.60
O -1.94 0.36 0.06
C -0.75 0.07 -0.60
C 0.44 1.03 -0.52
O 0.62 1.96 -1.57
C 1.53 -0.05 -0.52
P 0.38 -1.28 0.20
C 1.07 -1.41 1.95
N 2.12 -2.24 1.49
H -2.20 2.33 -0.58
H -3.65 1.44 -0.08
H -2.88 1.08 -1.65
H -0.91 -0.20 -1.66
H 0.42 1.54 0.45
H 0.00 2.68 -1.46
H 1.77 -0.32 -1.55
H 2.44 0.14 0.03
H 1.39 -0.41 2.25
H 0.34 -1.81 2.65
H 1.16 -2.54 0.03
H 1.90 -3.20 1.76

21
product, 0.97 eV relative to the reactant
C -2.58 1.81 -1.04
O -2.18 0.66 -0.32
C -1.07 0.03 -0.89
C 0.32 0.69 -0.73
O 0.78 1.51 -1.78
C 1.11 -0.61 -0.62
P -0.43 -1.47 0.04
C 1.70 -1.56 3.10
N 2.72 -1.10 2.51
H -1.85 2.61 -0.96
H -3.52 2.14 -0.62
H -2.73 1.57 -2.10
H -1.24 -0.19 -1.95
H 0.33 1.22 0.23
H 0.47 2.41 -1.63
H 1.39 -0.97 -1.61
H 1.97 -0.59 0.05
H 0.76 -1.02 3.02
H 1.69 -2.48 3.68
H -0.62 -2.45 -0.97
H 3.53 -1.70 2.67

Changing bonds at start, saddle and product (Å; atoms numbered as listed): P7-C8 1.85, 1.89, 3.73; N9-H20 1.01, 1.77, 5.01; P7-H20 2.83, 1.49, 1.41